Calculated reactions, lowest barriers found (electronic energies, gas phase; reactants and products apart; ±0.03 eV)

reactant: C[C@H]1C[C@@H]1OC=N
product: C#N.CC(C)C=O
barrier: 2.27 eV
reaction energy: -0.29 eV

reactant: C[C@H]1C[C@@H]1OC=N
product: C=CCCOC=N
barrier: 3.02 eV
reaction energy: -0.28 eV

reactant: C[C@H]1C[C@@H]1OC=N
product: CC1=CC1.NC=O
barrier: 3.04 eV
reaction energy: 1.10 eV

reactant: C[C@H]1C[C@@H]1OC=N
product: C[C@H]1C[C@@H]1O.[C-]#[NH+]
barrier: 3.18 eV
reaction energy: 1.21 eV

reactant: C[C@H]1C[C@@H]1OC=N
product: CC(C=O)CC=N
barrier: 3.34 eV
reaction energy: -0.65 eV

reactant: C[C@H]1C[C@@H]1OC=N
product: CC(C=N)CC=O
barrier: 3.44 eV
reaction energy: -0.62 eV

reactant: C[C@H]1C[C@@H]1OC=N
product: CC1C=C1.N=CO
barrier: 3.85 eV
reaction energy: 1.71 eV


reactant: NCC1=CC1.NCCSC=S
product: NCCSCSNCC1=CC1
barrier: 2.36 eV
reaction energy: -0.06 eV


reactant: C/[S+]=C(/CC=O)O[B-](F)(F)F
product: CSC(F)(CC=O)OB(F)F
barrier: 1.41 eV
reaction energy: 0.89 eV

reactant: C/[S+]=C(/CC=O)O[B-](F)(F)F
product: CS[C@]1(OB(F)F)C[C@@H](F)O1
barrier: 1.86 eV
reaction energy: 1.21 eV

reactant: C/[S+]=C(/CC=O)O[B-](F)(F)F
product: C/[S+]=C(/C=C/O)O[B-](F)(F)F
barrier: 2.40 eV
reaction energy: 0.04 eV

reactant: C/[S+]=C(/CC=O)O[B-](F)(F)F
product: COC(=S)CC=O.FB(F)F
barrier: 2.82 eV
reaction energy: 1.06 eV

reactant: C/[S+]=C(/CC=O)O[B-](F)(F)F
product: CS/C(O)=C/C=O.FB(F)F
barrier: 2.90 eV
reaction energy: 0.58 eV

reactant: C/[S+]=C(/CC=O)O[B-](F)(F)F
product: C/[S+]=C1/CC(F)O[B-](F)(F)O1
barrier: 2.94 eV
reaction energy: 0.14 eV